Easiest reactions found, calculated (gas phase, no zero-point energy; relative to separate molecules; products apart, ions in contact; closed-shell steps only)

Start: CCC(F)(N[SiH2]C)C(C)=O
  CC/C(=N/[SiH2]C)C(C)=O.F   Ea = 195 ± 3 kJ/mol; ΔE = 79 ± 3 kJ/mol
  CC[C@]1(F)N[Si@@H](C)O[C@@H]1C   Ea = 200 ± 3 kJ/mol; ΔE = -160 ± 3 kJ/mol
  CCC1(F)N[SiH2]OC1(C)C   Ea = 260 ± 3 kJ/mol; ΔE = -119 ± 3 kJ/mol
  C=C(O)C(F)(CC)N[SiH2]C   Ea = 310 ± 3 kJ/mol; ΔE = 44 ± 3 kJ/mol
  CC.C[SiH2]/N=C(\F)C(C)=O   Ea = 434 ± 3 kJ/mol; ΔE = 87 ± 3 kJ/mol

* * *

Start: COC(=O)OC.[CH2-][S+](C)C
  CC[S+](C)C.COC(=O)[O-]   Ea = 227 ± 3 kJ/mol; ΔE = -154 ± 3 kJ/mol
  CO.[CH2-][S+](C)CC(=O)OC   Ea = 358 ± 3 kJ/mol; ΔE = 24 ± 3 kJ/mol

* * *

Start: CC=C=S
  CC#CS   Ea = 239 ± 1 kJ/mol; ΔE = 48 ± 1 kJ/mol
  CC1=CS1   Ea = 275 ± 8 kJ/mol; ΔE = 108 ± 1 kJ/mol
  C=CC=S   Ea = 287 ± 1 kJ/mol; ΔE = -13 ± 1 kJ/mol
  SC1=CC1   Ea = 339 ± 1 kJ/mol; ΔE = 130 ± 1 kJ/mol